Lowest calculated barriers found (electronic energies, gas phase; relative to separate molecules; from a machine-learned potential, ±1.1 kcal/mol)

product, reaction energy, barrier (kcal/mol)

CN(C)C1=CC(=O)C=CC1=O.[CH2-][S+](C)C
CN(C)C1=CC([O-])(C[S+](C)C)C=CC1=O	-3.5	11.5